Computed reactions, easiest found (electronic energies, gas phase; products apart; closed-shell steps only; machine-learned potential)

{
  "reactant": "CC[C@@H]1C[C@]1(Br)C=O",
  "reactions_kj_mol": [
    {
      "product": "C/C=C/C/C(Br)=C\\O",
      "barrier": 148,
      "reaction_energy": 12,
      "error": 2
    },
    {
      "product": "CCC1CC(Br)=CO1",
      "barrier": 206,
      "reaction_energy": -25,
      "error": 9,
      "type": "[1,3] shift of a group"
    },
    {
      "product": "CCC(C)C(Br)=C=O",
      "barrier": 233,
      "reaction_energy": -3,
      "error": 2
    }
  ]
}

---

{
  "reactant": "O=C1CC=C1C(Cl)=C=S",
  "reactions_kj_mol": [
    {
      "product": "C=CC(=C=O)C(Cl)=C=S",
      "barrier": 130,
      "reaction_energy": 11,
      "error": 3,
      "type": "ring opening"
    },
    {
      "product": "O=C1C=CC12C(S)=C2Cl",
      "barrier": 242,
      "reaction_energy": 125,
      "error": 3
    },
    {
      "product": "O=C1CC=C=C(Cl)C1=S",
      "barrier": 271,
      "reaction_energy": 62,
      "error": 3,
      "type": "[1,3] shift of a group"
    },
    {
      "product": "S=C1OC2=C3[C@@H](C2)[C@@]13Cl",
      "barrier": 317,
      "reaction_energy": 304,
      "error": 3
    },
    {
      "product": "Cl.O=C1C=CC1=C=C=S",
      "barrier": 317,
      "reaction_energy": 102,
      "error": 9,
      "type": "loss of hydrogen chloride"
    },
    {
      "product": "O=C1C=C/C1=C(/Cl)C=S",
      "barrier": 352,
      "reaction_energy": -8,
      "error": 3,
      "type": "[1,5] hydrogen shift"
    },
    {
      "product": "O=C1C=C/C1=C(\\Cl)C=S",
      "barrier": 354,
      "reaction_energy": -22,
      "error": 3,
      "type": "[1,5] hydrogen shift"
    }
  ]
}

---

{
  "reactant": "CC[SiH2]C=S",
  "reactions_kj_mol": [
    {
      "product": "CC[SiH]1CS1",
      "barrier": 209,
      "reaction_energy": -100,
      "error": 9
    },
    {
      "product": "C=C.[SiH2]=CS",
      "barrier": 227,
      "reaction_energy": 206,
      "error": 2,
      "type": "loss of ethylene"
    },
    {
      "product": "CC/[SiH]=C\\S",
      "barrier": 231,
      "reaction_energy": 65,
      "error": 8,
      "type": "[1,3] hydrogen shift"
    },
    {
      "product": "SC1CC[SiH2]1",
      "barrier": 297,
      "reaction_energy": -2,
      "error": 2
    },
    {
      "product": "CC[SiH]=C=S.[H][H]",
      "barrier": 339,
      "reaction_energy": 214,
      "error": 2,
      "type": "loss of hydrogen"
    }
  ]
}

---

{
  "reactant": "CCO[C@@]12NC[C@]1(CC)O2",
  "reactions_kj_mol": [
    {
      "product": "CCOC1=[NH+]CC1([O-])CC",
      "barrier": 40,
      "reaction_energy": 27,
      "error": 3,
      "type": "ring opening"
    },
    {
      "product": "CCOC1=NCC1(O)CC",
      "barrier": 185,
      "reaction_energy": -98,
      "error": 3
    },
    {
      "product": "CCOC1(CC)CNC1=O",
      "barrier": 204,
      "reaction_energy": -162,
      "error": 3
    },
    {
      "product": "CCOC(=O)C1(CC)CN1",
      "barrier": 214,
      "reaction_energy": -162,
      "error": 3
    },
    {
      "product": "C/C=C1/CNC1(O)OCC",
      "barrier": 229,
      "reaction_energy": -69,
      "error": 3
    },
    {
      "product": "CCO/C=N/CC(=O)CC",
      "barrier": 358,
      "reaction_energy": -161,
      "error": 3
    }
  ]
}

---

{
  "reactant": "C=CC(Cl)OCCC",
  "reactions_kj_mol": [
    {
      "product": "C=C=COCCC.Cl",
      "barrier": 217,
      "reaction_energy": 134,
      "error": 2,
      "type": "loss of hydrogen chloride"
    },
    {
      "product": "C/C=C/Cl.CCC=O",
      "barrier": 219,
      "reaction_energy": 25,
      "error": 2
    },
    {
      "product": "C/C=C\\Cl.CCC=O",
      "barrier": 221,
      "reaction_energy": 23,
      "error": 2
    },
    {
      "product": "C=CC.C=CC(O)Cl",
      "barrier": 290,
      "reaction_energy": 69,
      "error": 2,
      "type": "loss of propene"
    },
    {
      "product": "CCCOC/C=C/Cl",
      "barrier": 297,
      "reaction_energy": 19,
      "error": 3,
      "type": "[1,3] shift of a group"
    },
    {
      "product": "C=C=CCl.CCCO",
      "barrier": 361,
      "reaction_energy": 143,
      "error": 2
    },
    {
      "product": "ClC1CCCCCO1",
      "barrier": 438,
      "reaction_energy": -68,
      "error": 2
    },
    {
      "product": "C[C@@H]1CC[C@@H](Cl)OC1",
      "barrier": 440,
      "reaction_energy": -94,
      "error": 3
    }
  ]
}

---

{
  "reactant": "C=CC(C)(NN)NOC",
  "reactions_kj_mol": [
    {
      "product": "CON1[C@@H](C)[C@]1(C)NN",
      "barrier": 291,
      "reaction_energy": 44,
      "error": 3
    },
    {
      "product": "C=CNC(C)(NN)OC",
      "barrier": 297,
      "reaction_energy": -148,
      "error": 9
    },
    {
      "product": "C.C=C/C(=N/N)NOC",
      "barrier": 426,
      "reaction_energy": 35,
      "error": 3,
      "type": "loss of methane"
    }
  ]
}

---

{
  "reactant": "CCCOC(C)SNC",
  "reactions_kj_mol": [
    {
      "product": "C=COCCC.CNS",
      "barrier": 235,
      "reaction_energy": 101,
      "error": 3
    },
    {
      "product": "CCCOC(C)=S.CN",
      "barrier": 255,
      "reaction_energy": -15,
      "error": 3,
      "type": "loss of methylamine"
    },
    {
      "product": "C=CSNC.CCCO",
      "barrier": 297,
      "reaction_energy": 86,
      "error": 3
    }
  ]
}

---

{
  "reactant": "CC/C(=N\\C)C(C)CC",
  "reactions_kj_mol": [
    {
      "product": "CC/C(C)=C(/CC)NC",
      "barrier": 282,
      "reaction_energy": 22,
      "error": 3,
      "type": "[1,3] hydrogen shift"
    },
    {
      "product": "C.C=NC(=C)C(C)CC",
      "barrier": 349,
      "reaction_energy": 84,
      "error": 3,
      "type": "loss of methane"
    }
  ]
}